Easiest computed reactions found for C=C/C=C/C#CC, by partner (electronic energies, gas phase; relative to the pair in contact; products in contact; closed-shell steps only; ±0.6 kcal/mol)

nitronium: CC#CC1C=CCO[N+]1=O, barrier 1.0 kcal/mol, ΔE -26.9 kcal/mol
acetaldehyde enolate: C[C-]=C=C/C=C\CCC=O, barrier 11.7 kcal/mol, ΔE -7.3 kcal/mol
cyanomethanide: C=CC=C=C=[C-]C.CC#N, barrier 13.7 kcal/mol, ΔE 6.9 kcal/mol
methaniminium: C=C=C(/C=C/C=C)C[NH3+], barrier 14.1 kcal/mol, ΔE -19.7 kcal/mol
bromide: CBr.[C-]#C/C=C/C=C, barrier 58.4 kcal/mol, ΔE 53.5 kcal/mol